Addition, calculated (electronic energies, gas phase; relative to separate molecules; closed-shell steps only; machine-learned potential, ±0.04 eV)

barrier in eV
- CBCSC.NBC#CF → CSCB(C)/C(F)=C/BN: 0.22
- CC(N)(F)C=S.OC/C=C/[SiH3] → C[C@@](N)(F)[C@@H](S)[C@H]([SiH3])/C=C/O: 0.74
- C#CC1C=CO1.CC(=C=N)CBr → C[C@@](C#N)(/C=C/[C@@H]1C=CO1)CBr: 0.84
- C/C(F)=C\SS.CC(S)=C(N)N → CC(=S)C(N)(N)C(C)(F)CSS: 0.85
- C/C(F)=C\SS.CC(S)=C(N)N → CC(=S)C(N)(N)[C@@H](SS)[C@H](C)F: 0.94
- CC[C@@H]1N[C@@H]1F.S=C1CP1 → CCC1C(F)[NH+]1P1CC1[S-]: 0.94
- CC1(C)C=C1Br.NC#CC1CC1 → CC1(C)[C@@H](Br)[C@@H]1C(N)=C=C1CC1: 0.97
- FC1=NNO1.O=CCOCl → O[C@@H](COCl)[C@]1(F)N=NO1: 0.97
- C/N=N/C(=N)O.S=CCC1CP1 → CN(NC(=N)O)S/C=C/C1CP1: 0.99
- ClC1=CCCC1.O/C=C(\F)S → O=CC(F)(S)C1(Cl)CCCC1: 1.14
- FCC1=COC1.S=C(Br)C1=CNO1 → F/C=C1\CO[C@@H]1S[C@H](Br)C1=CNO1: 1.16
- CC1=C(Cl)NN1.CNC=C(O)O → CN/C=C(\O)O[C@@]1(C)NN[C@@H]1Cl: 1.19
- C=CCCP1NN1C.SC1CN=C1Cl → C[C@@H](CCP1NN1C)[C@@]1(Cl)N=C[C@H]1S: 1.47
- CC1=C(S)CC1.N#CC1CNO1 → CC1=CC[C@@]1(S)C(=N)[C@H]1CNO1: 1.54
- C=CONC=O.CCC(F)=C=N → C=CO/N=C/OC(F)(C=N)CC: 1.55
- C=CCCP1NN1C.SC1CN=C1Cl → CC(CCP1NN1C)N1CC(S)=C1Cl: 1.57
- C=CCCP1NN1C.SC1CN=C1Cl → C[C@@H](CCP1NN1C)[C@@]1(Cl)N=C[C@@H]1S: 1.64
- C=C(C)CN=O.CC1=NONC1 → C=C1CNON1C(C)(C)CN=O: 1.72
- CONC(O)S.NC1=CCC1=O → CON[C@@H](S)O[C@@]1(N)CCC1=O: 1.79
- C/N=C(\Cl)OCl.C=C(S)CC → C=N[C@@](Cl)(OCl)[C@](C)(S)CC: 1.82
- C/C(F)=C\SS.CC(S)=C(N)N → C/C(S)=C(/N)NC(C)(F)CSS: 1.92
- CCC(C)C#N.N/C=C/CBr → CC[C@@H](C)/C=N/[C@@H](C=N)CBr: 2.26
- C=CC=C(N)N.C[SiH](O)CO → C/C=C\C(N)(N)C[SiH](O)CO: 2.43
- C=C(S)C(C)F.CNC(=O)CF → C/N=C(/CF)OC[C@@H](S)[C@H](C)F: 2.65
- C#CC(=C)SN.CN1[C@@H]2NN[C@@H]21 → C#C[C@@H](CN1N[C@@H]2[C@H]1N2C)SN: 3.34